Calculated start, saddle point and product (electronic energies, gas phase; machine-learned potential, ±0.7 kcal/mol)

COC[C@H]1C(=O)NC(=O)[C@@H]1C(F)(F)F → COC[C@H]1C(=O)N=C(O)[C@@H]1C(F)(F)F ([1,3] hydrogen shift)

Reactant (Å):
O -0.50 -0.31 -2.71
C -0.03 -0.65 -1.66
N 1.18 -1.31 -1.49
C 1.54 -1.54 -0.18
O 2.54 -2.09 0.18
C 0.43 -0.95 0.69
C -0.64 -0.45 -0.28
C -0.11 -1.96 1.68
F -1.13 -1.43 2.37
F -0.58 -3.05 1.06
F 0.81 -2.35 2.56
C -1.03 1.00 -0.09
O 0.15 1.75 -0.09
C -0.11 3.14 -0.03
H 1.78 -1.56 -2.26
H 0.86 -0.13 1.26
H -1.54 -1.07 -0.24
H -1.57 1.12 0.86
H -1.69 1.30 -0.91
H -0.66 3.39 0.88
H 0.85 3.65 -0.01
H -0.68 3.47 -0.89

Transition state (Å), 55 kcal/mol above it:
O -0.57 -0.26 -2.74
C -0.07 -0.62 -1.71
N 1.15 -1.29 -1.55
C 1.42 -1.49 -0.28
O 2.52 -2.10 -0.17
C 0.41 -0.94 0.67
C -0.68 -0.43 -0.31
C -0.10 -1.96 1.66
F -1.09 -1.44 2.39
F -0.57 -3.04 1.04
F 0.86 -2.35 2.49
C -1.07 1.02 -0.09
O 0.12 1.77 -0.08
C -0.13 3.16 -0.02
H 2.32 -1.94 -1.49
H 0.85 -0.11 1.23
H -1.57 -1.05 -0.26
H -1.61 1.14 0.85
H -1.72 1.33 -0.91
H -0.69 3.42 0.88
H 0.83 3.66 -0.01
H -0.70 3.49 -0.90

Product (Å), at 16 kcal/mol:
O -0.72 -0.18 -2.73
C -0.18 -0.57 -1.74
N 1.06 -1.26 -1.71
C 1.35 -1.46 -0.48
O 2.45 -2.07 -0.07
C 0.40 -0.93 0.56
C -0.73 -0.40 -0.32
C -0.05 -1.98 1.55
F -1.04 -1.50 2.32
F -0.52 -3.07 0.94
F 0.94 -2.36 2.36
C -1.11 1.05 -0.06
O 0.09 1.80 -0.06
C -0.17 3.18 0.00
H 2.94 -2.32 -0.86
H 0.88 -0.13 1.12
H -1.63 -1.02 -0.24
H -1.62 1.15 0.90
H -1.78 1.38 -0.86
H -0.72 3.44 0.91
H 0.79 3.69 0.01
H -0.74 3.51 -0.87

Bond lengths, start to saddle to product (Å; atoms in order): N3-H15 1.01, 1.34, 2.32; O5-H15 2.62, 1.35, 0.97


O/C=C\C(F)=S → O=C/C=C(/F)S ([1,5] hydrogen shift)

Reactant (Å):
O -0.70 1.18 1.22
C 0.33 0.37 1.13
C 0.66 -0.43 0.08
C -0.10 -0.50 -1.12
F 0.44 -1.36 -2.00
S -1.46 0.29 -1.54
H -1.21 1.12 0.37
H 0.95 0.38 2.02
H 1.54 -1.05 0.16

Transition state (Å), 9 kcal/mol above it:
O -0.71 1.17 1.25
C 0.29 0.42 1.18
C 0.62 -0.41 0.08
C -0.17 -0.44 -1.04
F 0.21 -1.24 -2.04
S -1.59 0.44 -1.31
H -1.36 1.00 0.05
H 0.96 0.39 2.04
H 1.50 -1.02 0.12

Product (Å), at 8 kcal/mol:
O -0.61 1.18 1.39
C 0.34 0.41 1.25
C 0.61 -0.40 0.08
C -0.17 -0.43 -1.02
F 0.19 -1.22 -2.03
S -1.61 0.44 -1.36
H -1.57 1.05 -0.15
H 1.08 0.32 2.06
H 1.49 -1.03 0.09

Bond lengths, start to saddle to product (Å; atoms in order): O1-H7 0.99, 1.38, 1.83; S6-H7 2.09, 1.49, 1.36